Calculated reactions (gas phase, electronic energies; reactants and products apart; machine-learned potential, ±3 kJ/mol)

F[B:3](F)[F:4].O[B:1](CF)[OH:2]>>F[B:3](F)[OH:2].O[B:1](CF)[F:4]
broken B1-O2, B3-F4; formed B1-F4, O2-B3
Ea = 49 kJ/mol   energy change +36 kJ/mol

F[B:2](F)[F:3].OB(CF)[OH:1]>>OB(CF)[O:1][B:2](F)F.[FH:3]
broken O1-H4, B2-F3; formed O1-B2, H4-F3
Ea = 107 kJ/mol   energy change +41 kJ/mol

F[B:2](F)[F:3].OB(O)[CH2:1]F>>OB(O)[CH:1](F)[B:2](F)F.[FH:3]
broken C1-H4, B2-F3; formed C1-B2, H4-F3
Ea = 350 kJ/mol   energy change +136 kJ/mol

CN(O)[SiH2:3]C/[C:1](C)=C\C=[S:2]>>CN(O)[Si@H:3]1C[C@H:1](C)C=C[S:2]1
broken Si3-H4; formed C1-H4, S2-Si3
Ea = 124 kJ/mol   energy change -143 kJ/mol

CN(O)[SiH2:3]C/[C:1](C)=C\C=[S:2]>>CN(O)[Si@@H:3]1C[C@H:1](C)C=C[S:2]1
broken Si3-H4; formed C1-H4, S2-Si3
Ea = 131 kJ/mol   energy change -145 kJ/mol

C/C(=C/C=S)C[SiH2][N:1]([CH3:2])[OH:3]>>C/C(=C/C=S)C[SiH2][N:1]=[CH2:2].[OH2:3]
broken N1-O3, C2-H4; formed O3-H4
Ea = 245 kJ/mol   energy change -92 kJ/mol

CC=[C:1]=C(N)N=[NH:2]>>C/C=[C:1]1/C(N)=N[NH:2]1
formed C1-N2
Ea = 118 kJ/mol   energy change -49 kJ/mol

CC=[C:1]=C(N)N=[NH:2]>>C/C=[C:1]1\C(N)=N[NH:2]1
formed C1-N2
Ea = 120 kJ/mol   energy change -45 kJ/mol

CC=C=[C:1]([NH2:2])[N:3]=[NH:4]>>CC=C=[C-:1][NH3+:2].[N:3]#[N:4]
broken C1-N3, N4-H5; formed N2-H5
Ea = 134 kJ/mol   energy change +22 kJ/mol

CC[C:2](C)(C=[CH2:1])[O:3][CH2:4]Cl>>CC/[C:2](C)=C\[CH3:1].Cl[CH:4]=[O:3]
broken C2-O3, C4-H5; formed C1-H5
Ea = 168 kJ/mol   energy change +3 kJ/mol

CC[C:2](C)(C=[CH2:1])[O:3][CH2:4][Cl:5]>>CC/[C:2](C)=C\[CH2:1][Cl:5].[O:3]=[CH2:4]
broken C2-O3, C4-Cl5; formed C1-Cl5
Ea = 172 kJ/mol   energy change +52 kJ/mol

C[C:2](C=[CH2:1])(OCCl)[CH2:3][CH3:4]>>C/[C:2](=C/[CH3:1])OCCl.[CH2:3]=[CH2:4]
broken C2-C3, C4-H5; formed C1-H5
Ea = 258 kJ/mol   energy change +114 kJ/mol

C=CC(C)(C[CH3:1])O[CH2:2][Cl:3]>>C=CC1(C)C[CH2:1][CH2:2]O1.[ClH:3]
broken C1-H4, C2-Cl3; formed C1-C2, Cl3-H4
Ea = 262 kJ/mol   energy change +1 kJ/mol

CCC(OCCl)([CH:2]=[CH2:1])[CH3:3]>>CC[C@]1(OCCl)[C@@H:2]([CH3:1])[CH2:3]1
broken C3-H4; formed C1-H4, C2-C3
Ea = 341 kJ/mol   energy change +24 kJ/mol